Loss of hydrogen bromide, calculated (gas phase, no zero-point energy; closed-shell steps only; machine-learned potential)

barrier in kJ/mol
C/C(CS)=C(/Br)C(C)C → Br.CC(C)=C=C(C)CS: 257 ± 3
C=CC(Br)(CC)C(=C)C → Br.C=C=C(CC)C(=C)C: 205 ± 9
CCC#CC(=N)/C(Br)=N/S → Br.CCC#CC(=N)C#[N+][S-]: 138 ± 3
CCC=C=C(F)Br → Br.C/C=C\C#CF: 230 ± 2
CC[C@H](C)[C@](C)(Cl)Br → Br.CC/C(C)=C(/C)Cl: 206 ± 2
C=C[C@H](OC)[C@](C)(Br)CC → Br.C=C/C(OC)=C(\C)CC: 192 ± 3